Lowest calculated barriers found (gas phase, no zero-point energy; reactants and products apart; closed-shell steps only)

reaction, barrier, reaction energy (kJ/mol)
C=C(OC)ON.C=CCCCF>>COC(CC/C=C/CCF)ON,178 ± 4,-103 ± 4
CCC(N)/C(S)=C\Cl>>CC[C@@H](N)[C@H]1S[C@@H]1Cl,225 ± 9,-2 ± 2
CCC(N)/C(S)=C\Cl>>CCC(N)C(=S)CCl,233 ± 2,-4 ± 2
CCC(N)/C(S)=C\Cl>>C=C.N/C=C(\S)CCl,240 ± 2,84 ± 2
CCC(N)/C(S)=C\Cl>>C/C=C/C(S)=C\Cl.N,316 ± 2,51 ± 2
CCC(N)/C(S)=C\Cl>>CCC=N.S/C=C/Cl,319 ± 2,95 ± 2
CCC(N)/C(S)=C\Cl>>CC[C@@H]1N[C@@]1(S)CCl,327 ± 2,41 ± 2